Computed reactions and their energies (gas phase, no zero-point energy; reactants and products apart; closed-shell steps only)

CC(O)(S)Cl.CN=C=CBr
  CN/C(=C\Br)SC(C)(O)Cl   reaction energy -32.1 ± 0.7 kcal/mol

COCC#CN.FCNS
  COCC([C]N)SNCF   reaction energy -10.2 ± 0.7 kcal/mol
  C=NS.COCC=C=N.F   reaction energy 1.3 ± 0.7 kcal/mol
  COCC([C]N)N(S)CF   reaction energy -3.3 ± 0.7 kcal/mol

C=C1C(=O)C1C.N=C/C=C/ON
  C[C@@H]1C2=C1O[C@H](ON)[C@@H](C=N)C2   reaction energy -11.1 ± 0.8 kcal/mol
  C[C@@H]1C(=O)[C@@H]1CNO/C=C/C=N   reaction energy -29.2 ± 0.8 kcal/mol
  CC1C(O)=C1C/C(C=N)=C\ON   reaction energy -19.1 ± 0.8 kcal/mol
  CC1C(O)=C1CC(=N)/C=C/ON   reaction energy -15.9 ± 0.8 kcal/mol

C=C(S)CO.NBCC=O
  NBCC(O)CC(=S)CO   reaction energy -15.4 ± 0.7 kcal/mol
  C=C(S)COC(O)CBN   reaction energy -12.1 ± 0.7 kcal/mol
  NBCCOCC(=S)CO   reaction energy -3.8 ± 0.7 kcal/mol
  NBC(S)(CO)CCC=O   reaction energy -19.7 ± 0.7 kcal/mol

O=C1C2=COC1CCO2
  O=C[C@@]12OCC[C@@H]1C2=O   reaction energy -25.7 ± 0.4 kcal/mol

C[Si@@H]1C[C@H]2CCC[C@@H]1C2
  C.C1=[SiH][C@@H]2CCC[C@H]1C2   reaction energy 55.8 ± 0.6 kcal/mol
  C/[SiH]=C/C1CCCCC1   reaction energy 38.9 ± 0.6 kcal/mol

C/C(S)=C/P
  CC(=S)C=P.[H][H]   reaction energy 30.7 ± 0.4 kcal/mol
  CC(=S)CP   reaction energy -2.6 ± 0.3 kcal/mol
  C=C(S)C=P.[H][H]   reaction energy 35.4 ± 0.3 kcal/mol
  CC(S)C=P   reaction energy 3.6 ± 0.3 kcal/mol

N=C=C(SN)C1CS1
  N.N#CC(=S)C1CS1   reaction energy -12.0 ± 0.6 kcal/mol
  N#C/C(=C\CS)SN   reaction energy -22.1 ± 0.6 kcal/mol
  N=C/C(=C\C=S)SN   reaction energy -8.2 ± 0.6 kcal/mol
  N=C=C(/C=C/S)SN   reaction energy 0.0 ± 0.6 kcal/mol

CC/C(C)=C(\NC)C(C)C
  C.C=C(C)/C(=N/C)C(C)C   reaction energy 13.3 ± 0.7 kcal/mol
  C.C=C(C)/C(=N\C)C(C)C   reaction energy 11.0 ± 0.7 kcal/mol
  C.CC=C=C(NC)C(C)C   reaction energy 26.5 ± 0.7 kcal/mol

C[C@@H]1CN[Si@@H](Cl)N1C
  C=NC(C)CN[SiH2]Cl   reaction energy 34.0 ± 0.6 kcal/mol
  C=CCN[SiH](Cl)NC   reaction energy 11.2 ± 0.6 kcal/mol
  CC1[CH-]N[SiH](Cl)[NH+]1C   reaction energy 77.4 ± 0.6 kcal/mol
  CN1[Si@H](Cl)[C@@]1(C)CN   reaction energy 53.3 ± 0.6 kcal/mol

FC(F)C1(F)CC1
  C=C(CF)C(F)F   reaction energy -5.8 ± 0.5 kcal/mol
  C/C=C(/F)C(F)F   reaction energy -5.3 ± 0.5 kcal/mol
  C=CC(F)C(F)F   reaction energy -6.1 ± 0.5 kcal/mol
  CCC(F)=C(F)F   reaction energy 1.4 ± 0.5 kcal/mol
  F.FC(F)C1=CC1   reaction energy 39.1 ± 0.5 kcal/mol
  F/C=C(/F)CCF   reaction energy 3.1 ± 0.5 kcal/mol
  F.FC(F)=C1CC1   reaction energy 27.4 ± 0.5 kcal/mol
  F.F[C@@H]1[C@@H]2C[C@]12F   reaction energy 39.4 ± 0.5 kcal/mol

C[C@@]1(CN)C=NC(=C=O)[C@H]1S
  C[C@@]1(CN)C=N[C@H](C#[O+])[C@H]1[S-]   reaction energy 36.6 ± 2.1 kcal/mol
  C[C@@]1(CN)CN=C2C(=O)S[C@H]21   reaction energy -10.2 ± 0.8 kcal/mol
  C[C@@]1(CN)C=N[C@@]2([C]O)S[C@@H]12   reaction energy 39.8 ± 0.8 kcal/mol
  CC(C=S)(/C=N\C#CO)CN   reaction energy 49.5 ± 0.8 kcal/mol